Calculated reaction energies (gas phase, no zero-point energy; relative to separate molecules; products apart, ions in contact; machine-learned potential)

From CC(=S)C#CC(C)N
1. CC1=C(/C=C(/C)N)S1; ΔE = 0.8 ± 0.6 kcal/mol
2. CC(S)=C=C1CC1N; ΔE = 21.6 ± 0.6 kcal/mol
3. C#CC(C)=S.CC=N; ΔE = 22.4 ± 0.6 kcal/mol
From CC1CNC1=S.CON1CC1=S
1. CON1C[C@@H]1SSC1=NC[C@@H]1C; ΔE = -19.2 ± 0.8 kcal/mol
From CC[C@@]1(SN)OC[C@@]1(Cl)CO
1. C=O.CC/C(SN)=C(/Cl)CO; ΔE = 13.9 ± 0.8 kcal/mol
2. CCC1=[O+]CC1(Cl)CO.N[S-]; ΔE = 54.5 ± 2.1 kcal/mol
3. CCC1(SN)OC=C1CO.Cl; ΔE = 21.9 ± 0.8 kcal/mol
4. C=C(Cl)CO.CCC(=O)SN; ΔE = -4.7 ± 0.8 kcal/mol
5. C/C=C(\SN)C(Cl)(CO)CO; ΔE = -10.8 ± 0.8 kcal/mol
6. CC[C@]1(SN)C[C@@](O)(Cl)CO1; ΔE = -21.0 ± 0.8 kcal/mol
7. C=O.CC[C@@]1(SN)OC[C@@H]1Cl; ΔE = 21.5 ± 0.8 kcal/mol